Calculated reactions, lowest barriers found (gas phase, no zero-point energy; reactants and products apart; ±0.7 kcal/mol)

Reactant: C/C(CO)=N\P.SPC1=CC1
Product: C[C@@](CO)(N=P)[C@H]1C[C@@H]1PS
Barrier: 17.2 kcal/mol
Reaction energy: -39.4 kcal/mol

Reactant: C/C(CO)=N\P.SPC1=CC1
Product: C=C(CO)N(P)C1(PS)CC1
Barrier: 37.5 kcal/mol
Reaction energy: -34.1 kcal/mol

Reactant: C/C(CO)=N\P.SPC1=CC1
Product: C/C(COC1(PS)CC1)=N\P
Barrier: 47.9 kcal/mol
Reaction energy: -33.5 kcal/mol


Reactant: CC(=N)[C@@H](CF)S[C@H](O)F
Product: CC(=N)C(CF)SC=O.F
Barrier: 41.6 kcal/mol
Reaction energy: 1.2 kcal/mol

Reactant: CC(=N)[C@@H](CF)S[C@H](O)F
Product: CC(=N)C(S)CF.O=CF
Barrier: 48.0 kcal/mol
Reaction energy: 4.3 kcal/mol

Reactant: CC(=N)[C@@H](CF)S[C@H](O)F
Product: C=C(N)[C@@H](CF)S[C@H](O)F
Barrier: 70.4 kcal/mol
Reaction energy: 5.2 kcal/mol

Reactant: CC(=N)[C@@H](CF)S[C@H](O)F
Product: CC(=N)C(F)CF.OC=S
Barrier: 79.8 kcal/mol
Reaction energy: 14.5 kcal/mol


Reactant: C=C1CCC(N=N)=CO1
Product: C=C1CCC2=NNC2O1
Barrier: 37.0 kcal/mol
Reaction energy: 17.5 kcal/mol

Reactant: C=C1CCC(N=N)=CO1
Product: C1C[C@@]23CNN=C1[C@@H]2O3
Barrier: 73.7 kcal/mol
Reaction energy: 66.5 kcal/mol

Reactant: C=C1CCC(N=N)=CO1
Product: C=C=CCC(C=O)N=N
Barrier: 86.0 kcal/mol
Reaction energy: 28.4 kcal/mol

Reactant: C=C1CCC(N=N)=CO1
Product: C=C=CC/C(=C\O)N=N
Barrier: 86.6 kcal/mol
Reaction energy: 26.9 kcal/mol